Hydrogen shift: 6 computed examples (gas phase, electronic energies; closed-shell steps only; machine-learned potential)

barrier, reaction energy in kcal/mol
CC1(F)CCC(CBr)=NCN1 → CC1(F)CC=C(CBr)[N-]C[NH2+]1: 52.9 ± 0.8, 45.8 ± 0.8
C=C1OC(=C=N)C(=O)C1O → C=C1OC(C#[NH+])C([O-])=C1O: 65.8 ± 0.8, 28.7 ± 2.1
CO[C@@H]1CON[C@@H](C)C1 → CO[C@H]1[CH-][C@H](C)[NH2+]OC1: 72.3 ± 0.6, 67.9 ± 0.6
FCCC1=COCC1 → FCCC1=C[OH+]C[CH-]1: 83.8 ± 0.6, 74.8 ± 0.6
C[C@@H](O)[C@@H]1CNCO1 → CC(O)[C-]1C[NH2+]CO1: 84.5 ± 0.6, 71.9 ± 0.6
O=C1NC(=O)[C@@H](c2ccncc2)[C@@H]1C(F)(F)F → O=C1NC(=O)C(C(F)(F)F)/C1=C1\C=CN=CC1: 88.0 ± 1.2, 23.2 ± 1.2